Calculated reactions and barriers (electronic energies, gas phase; reactants and products apart; machine-learned potential)

COC[C:2](N)(C(S)=C=[CH2:1])[Cl:3] → COC/[C:2](N)=C(/S)C#[CH:1].[ClH:3] (loss of hydrogen chloride): broken C1–H4, C2–Cl3; formed Cl3–H4; energy change 11 ± 1 kcal/mol, activation energy 20 ± 1 kcal/mol

C=[C:1]=C(C(N)(Cl)COC)[SH:2] → C=[CH:1]C(C(N)(Cl)COC)=[S:2] ([1,3] hydrogen shift): broken S2–H3; formed C1–H3; energy change -15 ± 1 kcal/mol, activation energy 46 ± 1 kcal/mol

COC[C:3](Cl)([C:2](S)=C=[CH2:1])[NH2:4] → COC[C:3](Cl)=[NH:4].S[C:2]#C[CH3:1] (fragmentation): broken C2–C3, N4–H5; formed C1–H5; energy change 19 ± 1 kcal/mol, activation energy 56 ± 1 kcal/mol

COC[C:5]([C:3](=[C:2]=[CH2:1])[SH:4])([NH2:6])[Cl:7] → COC[C:5](/[C:3](=[C:2](/[CH3:1])[SH:4])[Cl:7])=[NH:6] (rearrangement): broken C3–S4, C5–Cl7, N6–H8; formed C1–H8, C2–S4, C3–Cl7; energy change -20 ± 1 kcal/mol, activation energy 63 ± 1 kcal/mol

C=C=[C:1]([SH:2])[C:3](N)(Cl)COC → C=C=[C:1]=[S:2].COC[CH:3](N)Cl (fragmentation): broken C1–C3, S2–H4; formed C3–H4; energy change 23 ± 1 kcal/mol, activation energy 103 ± 1 kcal/mol

CC1C[CH:2]=[C:1]1C.OOC(C=[S:4])=[CH2:3] → C[C@@H]1C[C@H:2]2[C@:1]1(C)[CH2:3]C(OO)=C[S:4]2 ([4+2] cycloaddition): formed C1–C3, C2–S4; energy change -46 ± 1 kcal/mol, activation energy 14 ± 1 kcal/mol

CC1C[CH:2]=[C:1]1C.S=CC(=[CH2:3])[O:4][OH:5] → C[C@H]1C[C@@H:2]([CH2:3]C(C=S)=[O:4])[C@@:1]1(C)[OH:5] (two become one): broken O4–O5; formed C1–O5, C2–C3; energy change -98 ± 1 kcal/mol, activation energy 25 ± 2 kcal/mol

CC1C[CH:2]=C1[CH3:1].OOC(C=[S:4])=[CH2:3] → C[C@@H]1C[C@H:2]([S:4]/C=C(/OO)[CH3:3])C1=[CH2:1] (addition): broken C1–H5; formed C2–S4, H5–C3; energy change -24 ± 1 kcal/mol, activation energy 39 ± 2 kcal/mol

C=C(C=S)O[OH:3].CC1C[CH:2]=[C:1]1C → C=C(C=S)O[O:3][C@H:2]1C[C@@H](C)[C@@H:1]1C (addition): broken O3–H4; formed C1–H4, C2–O3; energy change -25 ± 1 kcal/mol, activation energy 43 ± 1 kcal/mol

O=C1[SiH2][S:3][CH:2]=[SiH:1]1 → [O-]C1=[Si:1]2[CH2:2][S+:3]2[SiH2]1 (rearrangement): broken Si1–H4; formed Si1–S3, C2–H4; energy change -8 ± 1 kcal/mol, activation energy 24 ± 1 kcal/mol

O=C1[SiH2:1]SC=[SiH:2]1 → [O-]C1=[SiH:1][S+]=C[SiH2:2]1 (hydrogen shift): broken Si1–H3; formed Si2–H3; energy change 12 ± 1 kcal/mol, activation energy 24 ± 1 kcal/mol

O=[C:1]1[SiH]=[CH:3]S[SiH2:2]1 → O=[C:1]=[SiH][CH2:3][S+]=[SiH-:2] (rearrangement): broken C1–Si2, Si2–H4; formed C3–H4; energy change 12 ± 1 kcal/mol, activation energy 41 ± 1 kcal/mol

C1=[SiH:2]C(=[O:1])[SiH2]S1 → C1=[Si:2]=C([OH:1])[SiH2]S1 ([1,3] hydrogen shift): broken Si2–H3; formed O1–H3; energy change 15 ± 1 kcal/mol, activation energy 52 ± 1 kcal/mol

C1=[SiH]C(=[O:1])[SiH2:2]S1 → c1[siH]c([OH:1])[siH:2]s1 ([1,3] hydrogen shift): broken Si2–H3; formed O1–H3; energy change 10 ± 1 kcal/mol, activation energy 58 ± 1 kcal/mol